Calculated reaction path (electronic energies, gas phase; from a machine-learned potential, ±0.6 kcal/mol)

COC(=O)C/C=N/[OH2+] → C/[O+]=C(\O)C/C=N/O ([1,6] hydrogen shift)

Start (Å)
C 0.780 0.233 -1.346
C -0.190 0.952 -0.464
N 1.958 0.691 -1.355
O 2.793 -0.276 -2.327
C -0.676 -0.075 0.546
O -0.199 -1.183 0.603
O -1.632 0.414 1.302
C -2.144 -0.488 2.313
H 0.474 -0.644 -1.906
H -1.020 1.324 -1.065
H 0.274 1.795 0.042
H 3.407 -0.744 -1.731
H 3.328 0.340 -2.859
H -2.932 0.064 2.808
H -2.529 -1.386 1.840
H -1.349 -0.743 3.007

Saddle point (Å), 12 kcal/mol above the start
C 0.535 0.780 -1.765
C -0.432 1.346 -0.785
N 1.750 0.849 -1.359
O 2.213 -0.570 -1.499
C -0.416 0.175 0.217
O 0.429 -0.745 0.184
O -1.357 0.219 1.087
C -1.412 -0.847 2.085
H 0.210 -0.045 -2.393
H -1.438 1.518 -1.151
H -0.055 2.232 -0.274
H 1.474 -0.842 -0.655
H 3.144 -0.566 -1.220
H -2.268 -0.600 2.696
H -1.542 -1.796 1.578
H -0.493 -0.837 2.661

Product (Å), -29 kcal/mol from the start
C 0.638 0.613 -1.836
C -0.485 0.875 -0.878
N 1.551 -0.211 -1.504
O 2.528 -0.378 -2.442
C -0.431 0.088 0.395
O 0.505 -0.714 0.674
O -1.394 0.275 1.204
C -1.391 -0.457 2.475
H 0.663 1.128 -2.789
H -1.448 0.672 -1.351
H -0.511 1.932 -0.605
H 1.173 -0.710 -0.145
H 3.147 -1.006 -2.056
H -2.306 -0.150 2.961
H -1.383 -1.521 2.265
H -0.515 -0.162 3.041

Changing bonds at start, saddle and product (Å; atoms numbered as listed): O4-H12 0.98, 1.15, 2.69; O6-H12 4.32, 1.34, 1.06


CCC/C=N\[OH2+] → CCCC#[NH+].O (loss of water)

Start (Å)
C -0.391 0.015 -1.063
C 0.204 -0.780 0.042
N 0.033 0.477 -2.157
O 1.613 0.031 -2.311
C 0.158 0.001 1.367
C -1.248 0.366 1.819
H -1.438 0.330 -0.993
H 1.218 -1.075 -0.211
H -0.410 -1.678 0.134
H 2.051 0.886 -2.466
H 1.617 -0.436 -3.166
H 0.632 -0.636 2.112
H 0.778 0.895 1.283
H -1.887 -0.515 1.874
H -1.721 1.093 1.159
H -1.217 0.814 2.809

Saddle point (Å), 6 kcal/mol above the start
C -0.316 -0.040 -0.977
C 0.199 -0.841 0.156
N -0.222 0.536 -2.033
O 1.750 0.133 -2.581
C 0.135 -0.050 1.468
C -1.281 0.342 1.855
H -1.395 0.408 -1.059
H 1.214 -1.115 -0.132
H -0.415 -1.741 0.209
H 2.181 0.981 -2.743
H 1.731 -0.308 -3.437
H 0.571 -0.697 2.227
H 0.778 0.827 1.393
H -1.928 -0.531 1.929
H -1.723 1.040 1.138
H -1.285 0.844 2.818

Product (Å), -54 kcal/mol from the start
C -0.581 0.003 -0.917
C 0.132 -0.786 0.064
N -1.163 0.646 -1.659
O 1.805 0.104 -2.473
C 0.213 -0.056 1.417
C -1.151 0.183 2.041
H -1.626 1.202 -2.355
H 1.112 -0.973 -0.377
H -0.408 -1.731 0.152
H 2.500 0.767 -2.465
H 2.074 -0.504 -3.164
H 0.824 -0.690 2.057
H 0.756 0.880 1.285
H -1.690 -0.754 2.177
H -1.767 0.846 1.431
H -1.043 0.651 3.017

Bond lengths, start to saddle to product (Å; atoms in order): C1-H7 1.10, 1.17, 2.14; N3-O4 1.65, 2.09, 3.12; N3-H7 1.88, 1.53, 1.00


B/C(C#CCl)=C(/O)F → BC(=C=CCl)C(=O)F ([1,5] hydrogen shift)

Start (Å)
B 0.989 -1.356 0.850
C 0.086 -0.298 0.241
C 0.556 0.800 -0.548
C 0.890 1.747 -1.221
Cl 1.406 3.010 -2.127
C -1.266 -0.328 0.411
O -2.141 0.528 -0.066
F -1.873 -1.254 1.098
H 0.514 -2.236 1.490
H 2.163 -1.292 0.681
H -1.648 1.195 -0.568

Saddle point (Å), 32 kcal/mol above the start
B -1.620 -0.071 1.269
C -0.502 -0.145 0.264
C -0.000 0.888 -0.502
C 0.957 1.381 -1.160
Cl 1.476 2.222 -2.499
C 0.420 -1.241 0.100
O 1.498 -1.169 -0.483
F 0.123 -2.362 0.725
H -2.199 0.957 1.414
H -1.925 -1.039 1.885
H 1.502 0.279 -0.775

Product (Å), -15 kcal/mol from the start
B -1.450 -0.039 1.115
C -0.233 -0.398 0.226
C 0.484 0.589 -0.288
C 1.171 1.588 -0.758
Cl 0.790 2.321 -2.270
C 0.210 -1.779 -0.115
O 1.124 -2.108 -0.789
F -0.583 -2.699 0.462
H -1.666 1.110 1.309
H -2.134 -0.886 1.579
H 2.016 2.003 -0.232

Changing bonds at start, saddle and product (Å; atoms numbered as listed): O7-H11 0.97, 1.48, 4.24; C4-H11 2.68, 1.29, 1.08